Computed activation energies (gas phase, electronic energies; relative to separate molecules; closed-shell steps only; from a machine-learned potential)

reaction, barrier (kcal/mol)
C/N=C1\C[C@H](O)C[C@@H](C)O1 >> C=C(NC)OC(C)CC=O  43.2 ± 0.7
C/N=C1\C[C@H](O)C[C@@H](C)O1 >> C=CCC(O)CC(=O)NC  45.8 ± 0.7
C/N=C1\C[C@H](O)C[C@@H](C)O1 >> C/N=C1\C=CCC(C)O1.O  63.0 ± 0.7
C/N=C1\C[C@H](O)C[C@@H](C)O1 >> C/N=C1\CC=CC(C)O1.O  70.7 ± 0.7
C/N=C1\C[C@H](O)C[C@@H](C)O1 >> C/N=C(\C)OC(C)CC=O  89.1 ± 0.7
C=C[C@H](C)[C@H](CS)OCO >> C=C[C@H](C)[C@@H](O)CS.C=O  48.9 ± 0.7
C=C[C@H](C)[C@H](CS)OCO >> C=CC(C)COCO.C=S  81.7 ± 0.7
SCC1=CCN=C1 >> SCC1=CN=CC1  29.6 ± 0.5
SCC1=CCN=C1 >> SCc1cc[nH]c1  35.3 ± 0.5
SCC1=CCN=C1 >> C1=C2CSC2CN1  77.9 ± 0.5
CBCC(ON)N(C)CO >> C=O.CBCC(NC)ON  40.9 ± 0.7
CBCC(ON)N(C)CO >> C/N=C\O.CBCCON  94.3 ± 0.8
CN1CC(CO)C1(C)C >> C=NC.CC(C)=CCO  61.2 ± 2.1
CN1CC(CO)C1(C)C >> C=NCC(CO)C(C)C  63.4 ± 2.1
CN1CC(CO)C1(C)C >> C=CCO.CN=C(C)C  69.0 ± 2.1
CN1CC(CO)C1(C)C >> CN1CC(O)CC1(C)C  95.8 ± 0.6
C=C(F)C1=C=C(C)CCO1 >> CC1=C2CC(F)=C2OCC1  21.9 ± 0.8
C=C(F)C1=C=C(C)CCO1 >> C=C.C=C(F)C(=O)C#CC  38.3 ± 0.7
CSC1=C(Br)N1.N#CC([SiH3])Br >> CS[C@]1(C(=N)[C@H]([SiH3])Br)N=C1Br  5.9 ± 0.8
CSC1=C(Br)N1.N#CC([SiH3])Br >> CSC1=N[C@]1(Br)C(=N)[C@@H]([SiH3])Br  6.7 ± 0.8
CSC1=C(Br)N1.N#CC([SiH3])Br >> CSC1=N[C@]1(Br)/N=C/[C@@H]([SiH3])Br  21.6 ± 0.8
CC(C)CONCl >> CC1CNOC1.Cl  51.8 ± 2.1
CC(C)CONCl >> C=C(C)C.ONCl  66.7 ± 0.5
CC(C)CONCl >> CC(C)CCl.N=O  67.5 ± 0.6
O=C=C(O)S >> O=C1SC1O  41.6 ± 0.4
O=C=C(O)S >> OC([S-])=C=[OH+]  44.0 ± 2.0
O=C=C(O)S >> O=CC(O)=S  46.5 ± 2.0
O=C=C(O)S >> O.O=C=C=S  50.9 ± 0.4
CN(S)CC#CCN >> C=C=CCN.C=NS  51.4 ± 0.6
CN(S)CC#CCN >> CN1C=CC(CN)S1  60.8 ± 0.6
CN(S)CC#CCN >> CN(S)C=C=[C-]C[NH3+]  62.7 ± 0.6
CN(S)CC#CCN >> C#CCN(C)S.C=N  78.6 ± 0.6
C[C@H](N)C(C)(C)[C@H](C)[SiH3] >> C=CC(C)(C)C(C)[SiH3].N  74.5 ± 0.6
C[C@H](N)C(C)(C)[C@H](C)[SiH3] >> C.CC([SiH3])C(C)(C)C=N  86.8 ± 2.1
C[C@H](N)C(C)(C)[C@H](C)[SiH3] >> CCC(C)(C)C(N)C[SiH3]  90.9 ± 0.6
C[C@H](N)C(C)(C)[C@H](C)[SiH3] >> C=C(C)C(C)N.CC[SiH3]  104.5 ± 0.6
C[C@H](N)C(C)(C)[C@H](C)[SiH3] >> C.C/C([SiH3])=C(\C)C(C)N  107.5 ± 0.6
CC1=C[C@](O)(P)N[C@@H](C)O1 >> C/C(=C/C(=O)P)OC(C)N  43.0 ± 0.7
CC1=C[C@](O)(P)N[C@@H](C)O1 >> CC1=CC(P)=NC(C)O1.O  43.2 ± 0.7
CC1=C[C@](O)(P)N[C@@H](C)O1 >> C/C=N\C(O)(P)/C=C(/C)O  43.4 ± 0.7
CC1=C[C@](O)(P)N[C@@H](C)O1 >> CC1=CC(=O)NC(C)O1.P  46.7 ± 0.8
CC1=C[C@](O)(P)N[C@@H](C)O1 >> CC1=CC(=P)NC(C)O1.O  48.5 ± 0.7
CC1=C[C@](O)(P)N[C@@H](C)O1 >> C/C=N/C(O)(P)CC(C)=O  53.3 ± 0.7